Computed reactions, easiest found (electronic energies, gas phase; products apart; machine-learned potential)

**C/C=C/C(CC)(CCl)OC**
  C=O.CC/C=C(/CC)CCl   activation energy 46 ± 1 kcal/mol; energy change +10 ± 1 kcal/mol  (loss of formaldehyde)
  C/C=C/C(=C/Cl)CC.CO   activation energy 68 ± 1 kcal/mol; energy change +12 ± 1 kcal/mol  (loss of methanol)
  C/C=C(/C=C/C)CCl.CO   activation energy 68 ± 1 kcal/mol; energy change +12 ± 1 kcal/mol  (loss of methanol)
  CC=C=C(CC)CCl.CO   activation energy 78 ± 1 kcal/mol; energy change +26 ± 1 kcal/mol  (loss of methanol)
  CC[C@]1(CCl)C[C@H](C)CO1   activation energy 99 ± 1 kcal/mol; energy change -23 ± 1 kcal/mol
  CC[C@H]1CO[C@@]1(CC)CCl   activation energy 101 ± 1 kcal/mol; energy change -5 ± 1 kcal/mol
  CC[C@H]1CC[C@]1(CCl)OC   activation energy 103 ± 1 kcal/mol; energy change +2 ± 1 kcal/mol

**O=C1OC[C@H]2O[C@]1(Cl)C2=S**
  O=C1OC[C@H]2O[C@]3(Cl)S[C@]123   activation energy 37 ± 1 kcal/mol; energy change +4 ± 1 kcal/mol
  O=CCOC(=O)C(Cl)=C=S   activation energy 40 ± 2 kcal/mol; energy change -5 ± 1 kcal/mol
  O=C1OC[C@@]2(C=S)O[C@@]12Cl   activation energy 80 ± 1 kcal/mol; energy change -3 ± 1 kcal/mol

**C=C1[C@H](CC(C)=S)[SiH2][C@@H]2C[C@H]12**
  C=C1C[C@@H]2[SiH2][C@@H]3C[C@@H]3[C@H]2CS1   activation energy 47 ± 1 kcal/mol; energy change -11 ± 1 kcal/mol
  C[C@@H]1CC2=C(CS1)[C@H]1C[C@H]1[SiH2]2   activation energy 50 ± 1 kcal/mol; energy change -20 ± 1 kcal/mol
  CC1=C[C@@H]2[SiH2][C@@H]3C[C@@H]3[C@H]2CS1   activation energy 60 ± 1 kcal/mol; energy change -13 ± 1 kcal/mol
  C=C(S)C[C@@H]1[SiH2][C@@H]2C[C@@H]2C1=C   activation energy 60 ± 1 kcal/mol; energy change +6 ± 1 kcal/mol  ([1,3] hydrogen shift)
  C=C1C=CC[SiH2]C1CC(C)=S   activation energy 87 ± 1 kcal/mol; energy change -11 ± 1 kcal/mol

**C=C(CC)C(O)/N=C/C**
  C=C(C=O)CC.CC=N   activation energy 44 ± 1 kcal/mol; energy change +10 ± 1 kcal/mol
  CC#N.CC/C(C)=C/O   activation energy 48 ± 1 kcal/mol; energy change -1 ± 1 kcal/mol
  C#CCC.CC/N=C/O   activation energy 65 ± 1 kcal/mol; energy change +29 ± 1 kcal/mol

**C#C/C(=C\C(=C)C)CCC**
  CCCC1=C=CCC(C)=C1   activation energy 37 ± 1 kcal/mol; energy change +10 ± 1 kcal/mol  (ring closure (ring of 6))

**CN[C@H]([SiH3])N(S)[C@H](C)SO**
  C[NH2+][C@H]([SiH2-])N(S)[C@H](C)SO   activation energy 48 ± 1 kcal/mol; energy change +35 ± 1 kcal/mol  ([1,3] hydrogen shift)
  CN[C@H]([SiH2]O)N(S)[C@H](C)S   activation energy 59 ± 2 kcal/mol; energy change -52 ± 1 kcal/mol
  CNC([SiH3])N(S)C(C)=S.O   activation energy 60 ± 1 kcal/mol; energy change -17 ± 1 kcal/mol  (loss of water)